Calculated reaction path (gas phase, no zero-point energy; from a machine-learned potential, ±0.7 kcal/mol)

ClC1=NOC=CS1 → N#CCl.O=CC=S (retro-[4+2] cycloaddition)

9
reactant, positions in Å
Cl -0.7 -2.9 -1.2
C -0.6 -1.3 -0.6
N -1.0 -1.1 0.6
O -0.9 0.3 1.1
C 0.2 1.0 0.8
C 0.8 0.9 -0.4
S 0.1 -0.1 -1.7
H 0.6 1.5 1.6
H 1.7 1.4 -0.6

9
transition state, 22 kcal/mol above the reactant
Cl -0.2 -3.0 -1.2
C -0.6 -1.5 -0.5
N -1.6 -1.0 -0.4
O -1.0 0.7 1.2
C -0.1 1.4 0.6
C 1.1 0.8 0.1
S 1.2 -0.8 0.0
H -0.3 2.5 0.5
H 1.8 1.4 -0.5

9
product, -11 kcal/mol relative to the reactant
Cl -0.9 -2.6 -0.8
C -1.2 -1.1 -1.3
N -1.4 0.0 -1.7
O -0.4 -0.2 1.7
C -0.0 0.7 1.1
C 1.2 0.7 0.1
S 2.3 -0.4 0.2
H -0.6 1.7 1.1
H 1.2 1.5 -0.6

Bond lengths, start to saddle to product (Å; atoms in order): C2–S7 1.75, 1.98, 3.88; N3–O4 1.43, 2.36, 3.55


O=CC1OCC=C1C=S → C1=C2[C@H]3CO[C@@H]2[C@H](O3)S1

15
reactant, positions in Å
O -0.1 1.8 -1.8
C -0.7 1.6 -0.8
C -0.9 0.2 -0.3
O -0.8 -0.8 -1.3
C 0.4 -1.4 -1.2
C 1.0 -1.1 0.1
C 0.2 -0.2 0.7
C 0.3 0.4 2.0
S -0.6 1.5 2.7
H -1.2 2.4 -0.2
H -1.9 0.1 0.2
H 1.1 -1.0 -2.0
H 0.3 -2.5 -1.4
H 1.9 -1.5 0.5
H 1.2 0.0 2.6

15
transition state, 46 kcal/mol above the reactant
O 0.7 1.2 -0.7
C -0.5 1.3 -0.2
C -1.1 -0.1 0.0
O -1.1 -0.8 -1.2
C 0.3 -1.2 -1.4
C 1.0 -0.6 -0.2
C 0.1 -0.6 0.9
C 0.3 0.2 2.0
S -0.5 1.7 2.0
H -1.1 2.2 -0.6
H -2.1 -0.1 0.5
H 0.6 -0.7 -2.3
H 0.4 -2.2 -1.5
H 2.1 -0.6 -0.1
H 1.1 0.0 2.6

15
product, 37 kcal/mol relative to the reactant
O 0.8 1.0 -0.5
C -0.5 1.3 -0.0
C -1.1 -0.1 0.1
O -1.1 -0.8 -1.2
C 0.3 -1.1 -1.4
C 1.0 -0.4 -0.3
C 0.0 -0.6 0.9
C 0.3 0.2 2.0
S -0.5 1.7 1.8
H -1.0 2.1 -0.6
H -2.1 -0.1 0.5
H 0.6 -0.7 -2.4
H 0.4 -2.2 -1.4
H 2.0 -0.6 -0.2
H 1.2 0.1 2.6

Changing bonds at start, saddle and product (Å; atoms numbered as listed): O1–C6 3.61, 1.85, 1.49; C2–S9 3.49, 2.20, 1.90


CO[C@@]1(O)C[C@H]1CN=O → COC(=O)CCCN=O

18
reactant, positions in Å
C -2.2 -0.5 -0.1
O -1.4 0.6 -0.3
C -0.2 0.3 -1.0
O -0.3 -0.2 -2.3
C 0.9 1.2 -0.8
C 1.0 -0.2 -0.2
C 0.9 -0.3 1.3
N 2.2 0.1 1.9
O 2.1 1.2 2.5
H -3.0 -0.2 0.5
H -1.6 -1.3 0.5
H -2.5 -1.0 -1.0
H -0.5 -1.2 -2.2
H 0.8 2.0 -0.1
H 1.6 1.4 -1.6
H 1.7 -0.9 -0.7
H 0.1 0.3 1.7
H 0.8 -1.4 1.6

18
transition state, 44 kcal/mol above the reactant
C -2.7 0.4 0.1
O -1.3 0.9 0.0
C -0.5 0.4 -0.8
O -0.9 -0.4 -1.7
C 0.9 0.7 -0.7
C 1.4 -0.7 -0.4
C 1.5 -1.0 1.1
N 2.5 -0.1 1.6
O 1.9 0.9 2.1
H -3.3 1.3 -0.1
H -2.9 0.1 1.1
H -2.9 -0.3 -0.7
H -0.1 -0.9 -1.9
H 1.1 1.5 0.1
H 1.3 1.1 -1.6
H 2.3 -1.0 -1.0
H 0.5 -0.9 1.6
H 1.8 -2.1 1.2

18
product, -40 kcal/mol relative to the reactant
C -2.8 1.2 -0.5
O -1.4 1.4 -0.5
C -0.7 0.2 -0.5
O -1.2 -0.9 -0.5
C 0.8 0.5 -0.6
C 1.6 -0.8 -0.5
C 1.5 -1.3 1.0
N 2.4 -0.4 1.8
O 1.7 0.2 2.6
H -3.2 2.2 -0.4
H -3.1 0.6 0.4
H -3.2 0.7 -1.3
H 1.2 -1.5 -1.1
H 1.0 1.2 0.1
H 1.0 1.0 -1.6
H 2.6 -0.6 -0.7
H 0.5 -1.4 1.4
H 2.0 -2.3 1.0

Bond lengths, start to saddle to product (Å; atoms in order): C3–C6 1.51, 2.24, 2.51; O4–H13 0.96, 0.99, 2.60; C6–H13 2.70, 2.23, 1.09